Substitution at sulfur, calculated reaction energy and barrier (electronic energies, gas phase; relative to separate molecules; products in contact; closed-shell steps only)

(reaction energy, barrier; kcal/mol)
CNC.CS(=O)CS(=O)(=O)Cl | C[NH+](C)S(=O)(=O)CS(C)=O.[Cl-] | -11.8 ± 0.8 | 19.4 ± 0.8
Nc1ccccc1.O=S(=O)(Cl)CB(O)O | [Cl-].[NH2+]=C1C=CC=CC1S(=O)(=O)CB(O)O | +14.8 ± 1.1 | 40.6 ± 2.3
O=S(=O)(Cl)CC(F)(F)F.c1c[nH]cn1 | O=S(=O)(CC(F)(F)F)n1cc[nH+]c1.[Cl-] | +0.9 ± 1.0 | 30.8 ± 1.0
C=CN(C)C.O=S(=O)(Cl)CO | C[N+](C)=CCS(=O)(=O)CO.[Cl-] | -2.1 ± 0.8 | 27.3 ± 0.8
C=[N+](C)[O-].Nc1ccc(CS(=O)(=O)Cl)cc1 | C=[N+](C)OS(=O)(=O)Cc1ccc(N)cc1.[Cl-] | +9.1 ± 1.1 | 39.0 ± 1.1
C=CN(C)C.CSCS(=O)(=O)Cl | C=S(=O)([O-])Cl.CSCC=[N+](C)C | +19.0 ± 0.8 | 69.4 ± 2.2
C=CN(C)C.O=S(=O)(Cl)CC(F)(F)F | C[N+](C)=CCS(=O)(=O)CC(F)(F)F.[Cl-] | +20.0 ± 1.0 | 27.9 ± 1.0
C=C(C)CS(=O)(=O)Cl.CS | C=C(C)CS(=O)(=O)[SH+]C.[Cl-] | +28.5 ± 0.7 | 41.2 ± 0.7
COCS(=O)(=O)Cl.CS | COCS(=O)(=O)[SH+]C.[Cl-] | +26.9 ± 0.7 | 34.2 ± 0.6
CS(=O)(=O)Cl.NN | CS(=O)(=O)[NH2+]N.[Cl-] | +5.5 ± 0.5 | 19.1 ± 0.5
CC(C)CS(=O)(=O)Cl.CCO | CC[OH+]S(=O)(=O)CC(C)C.[Cl-] | +36.3 ± 0.8 | 50.0 ± 0.8
CCS(=O)(=O)Cl.CS | CCS(=O)(=O)[SH+]C.[Cl-] | +27.9 ± 0.6 | 39.4 ± 0.6